Easiest reactions found, calculated (gas phase, no zero-point energy; relative to separate molecules; from a machine-learned potential, ±0.6 kcal/mol)

{"reactant": "C=P(C)(C)C.OC1C=CCC1", "reactions_kcal_mol": [{"product": "CP(C)(C)(C)OC1C=CCC1", "reaction_energy": -21, "barrier": 0, "type": "addition"}, {"product": "CP(C)(C)(C)C1C=C(O)CC1", "reaction_energy": 0, "barrier": 38, "type": "addition"}]}

---

{"reactant": "O=C[C@@]1(Br)[C@H]2C(=O)[C@H]21", "reactions_kcal_mol": [{"product": "O=C=C/C=C(/Br)C=O", "reaction_energy": -31, "barrier": 38}, {"product": "O=c1ccc(Br)co1", "reaction_energy": -55, "barrier": 40}, {"product": "O=C=C/C=C(\\Br)C=O", "reaction_energy": -33, "barrier": 45}, {"product": "O=CC1=CC1(Br)C=O", "reaction_energy": 4, "barrier": 72}, {"product": "O=C[C@]1(Br)C2=C(O)[C@@H]21", "reaction_energy": 36, "barrier": 87, "type": "[1,3] hydrogen shift"}]}